Calculated reactions, lowest barriers found (gas phase, electronic energies; reactants and products apart)

Start: C#CC(N)([SiH3])Cl
  NC([SiH3])=C=CCl   Ea = 1.26 ± 0.02 eV; reaction energy -0.19 ± 0.02 eV
  NC(Cl)=C=C[SiH3]   Ea = 2.27 ± 0.02 eV; reaction energy -0.19 ± 0.02 eV

---

Start: BC(C)(C)C.CCSN=C=S
  BCCSN=C=S.CC(C)C   Ea = 1.36 ± 0.03 eV; reaction energy -0.04 ± 0.03 eV

---

Start: COC=C=NN.NN=C=C(N)O
  COC([C]NN)/C(=N/N)C(N)=O   Ea = 0.34 ± 0.04 eV; reaction energy -1.99 ± 0.04 eV
  CO/C=C(N=[NH2+])/C([N-]N)=C(\N)O   Ea = 0.59 ± 0.04 eV; reaction energy -1.65 ± 0.09 eV